Calculated reaction path (gas phase, no zero-point energy; ±0.6 kcal/mol)

CCSC(=O)OCN → C=N.CCSC(=O)O

17
reactant, positions in Å
C 2.4 1.8 -2.0
C 1.0 1.5 -1.3
S 1.1 -0.2 -0.7
C -0.5 -0.1 0.2
O -1.2 0.9 0.3
O -0.7 -1.3 0.8
C -1.9 -1.4 1.6
N -2.0 -2.7 2.1
H 3.2 1.7 -1.3
H 2.6 1.1 -2.8
H 2.4 2.8 -2.4
H 0.2 1.6 -2.0
H 0.9 2.2 -0.5
H -1.8 -0.6 2.4
H -2.7 -1.1 0.9
H -2.1 -3.4 1.4
H -1.3 -2.9 2.7

17
transition state, 37 kcal/mol above the reactant
C 2.2 1.7 -2.4
C 1.2 1.5 -1.3
S 1.6 0.0 -0.3
C 0.0 -0.3 0.5
O -1.0 0.4 0.2
O 0.1 -1.3 1.3
C -2.3 -1.2 2.2
N -2.3 -2.4 1.8
H 3.2 1.7 -2.0
H 2.2 0.8 -3.1
H 2.0 2.6 -3.0
H 0.2 1.4 -1.7
H 1.2 2.4 -0.6
H -2.6 -0.9 3.2
H -2.0 -0.4 1.4
H -1.9 -2.7 0.9
H -2.5 -3.2 2.5

17
product, 6 kcal/mol relative to the reactant
C 2.2 1.3 -2.7
C 1.1 1.0 -1.7
S 1.5 -0.6 -0.9
C 0.1 -0.6 0.3
O -0.7 0.3 0.4
O 0.2 -1.7 1.0
C -2.7 -0.6 2.6
N -2.0 -1.7 2.6
H 3.2 1.4 -2.2
H 2.2 0.6 -3.5
H 2.0 2.3 -3.2
H 0.2 1.0 -2.1
H 1.1 1.8 -0.9
H -3.6 -0.5 3.2
H -2.5 0.2 1.9
H -0.6 -1.7 1.6
H -2.3 -2.3 3.3

Bond lengths, start to saddle to product (Å; atoms in order): O6-C7 1.47, 2.52, 3.50; N8-H16 1.01, 1.01, 1.74; O6-H16 2.61, 2.44, 1.00